Easiest reactions found, calculated (gas phase, electronic energies; products apart; closed-shell steps only; machine-learned potential)

reaction, barrier, reaction energy (kcal/mol)
O=C1BCC=C1>>B/C=C\C=C=O,36.0 ± 0.5,+14.2 ± 0.4
O=C1BCC=C1>>C=C/C=C1\BO1,56.4 ± 0.4,+8.7 ± 0.4
O=C1BCC=C1>>OC1=C=CCB1,77.4 ± 0.4,+55.6 ± 2.0
NC1=C(O)CC(Cl)C1>>Cl.NC1=C(O)C=CC1,56.1 ± 0.6,+16.6 ± 0.6
NC1=C(O)CC(Cl)C1>>Cl.NC1=C(O)CC=C1,56.2 ± 0.6,+16.8 ± 0.6
NC1=C(O)CC(Cl)C1>>CC(Cl)CC(N)=C=O,89.4 ± 0.6,+17.0 ± 0.6
NC1=C(O)CC(Cl)C1>>N=C1CC(Cl)C=C1O.[H][H],89.6 ± 0.6,+23.6 ± 0.6
NC1=C(O)CC(Cl)C1>>CC(Cl)CC(O)=C=N,109.1 ± 0.6,+29.1 ± 0.6
C=C=C(N)C(CC)C(O)=C=C>>C=C[C@@]1(N)C(=C)C(=O)[C@H]1CC,23.2 ± 0.8,-31.8 ± 0.8